Easiest reactions found, calculated (gas phase, no zero-point energy; machine-learned potential, ±0.6 kcal/mol)

**C=CNS/C=C/OCCO**
→ N=CCC(C=S)OCCO: activation energy 25 kcal/mol, ΔE -9 kcal/mol  ([3,3] sigmatropic shift)

**N#COC1CN=C1F**
→ C=N/C(F)=C/OC#N: activation energy 34 kcal/mol, ΔE 1 kcal/mol  (ring opening)
→ O=C=NN1CC=C1F: activation energy 42 kcal/mol, ΔE 11 kcal/mol  ([3,3] sigmatropic shift)
→ O=C=NC1CN=C1F: activation energy 60 kcal/mol, ΔE -28 kcal/mol  ([1,3] shift of a group)
→ N#CO[C@]12CN1[C@H]2F: activation energy 89 kcal/mol, ΔE 26 kcal/mol